Computed reactions and their energies (gas phase, electronic energies; reactants and products apart; closed-shell steps only; from a machine-learned potential)

Reactions of N[C@@]12C[C@@H]1[C@H](O)CO2
- N=C1C[C@@H]1[C@H](O)CO: energy change 16.1 ± 0.6 kcal/mol
- N=C1CCC(O)CO1: energy change -22.2 ± 0.6 kcal/mol
- NC1=C[C@@H]1[C@H](O)CO: energy change 24.7 ± 0.6 kcal/mol
- N[C@@]12C[C@@H]1C=CO2.O: energy change 6.8 ± 0.6 kcal/mol
- CO[C@]1(N)C[C@@H]1C=O: energy change 5.5 ± 0.6 kcal/mol

* * *

Reactions of C[SiH2]CC=O
- C=CO[SiH2]C: energy change -12.1 ± 0.3 kcal/mol
- C[SiH-]CC=[OH+]: energy change 45.7 ± 0.3 kcal/mol
- C=C=O.C[SiH3]: energy change 31.4 ± 0.3 kcal/mol
- C[SiH2]/C=C\O: energy change 7.4 ± 0.3 kcal/mol
- C=O.C=[SiH]C: energy change 51.8 ± 0.4 kcal/mol

* * *

Reactions of C=NC(Cl)C=C=C(C)CO
- C#CC(C)(CO)C/N=C\Cl: energy change -2.5 ± 0.7 kcal/mol
- C#CC(C)(CO)C/N=C/Cl: energy change 0.3 ± 0.7 kcal/mol
- C=NC(Cl)CC#CC.C=O: energy change 18.5 ± 0.7 kcal/mol
- C=N[C@@]1(Cl)C=C1[C@H](C)CO: energy change 10.5 ± 0.7 kcal/mol
- C=N[C@@H](Cl)/C=C/[C@]1(C)CO1: energy change -2.2 ± 0.7 kcal/mol
- C=NC(Cl)C=C=CC.C=O: energy change 22.5 ± 0.7 kcal/mol

* * *

Reactions of C=CC#CC#COC#N
- C=CC1=C=C1[C]OC#N: energy change 52.8 ± 0.6 kcal/mol
- N#CO[C]C1=C=C=CC1: energy change 79.8 ± 0.6 kcal/mol

* * *

Reactions of CCc1ccnnc1O
- CCc1ccn[nH]c1=O: energy change -7.6 ± 0.6 kcal/mol
- CCC1C=CN=NC1=O: energy change 33.1 ± 0.6 kcal/mol
- C.C=C1C=CN=NC1=O: energy change 48.3 ± 0.6 kcal/mol
- OC1=NNC=CC12CC2: energy change 28.9 ± 0.6 kcal/mol

* * *

Reactions of C=NN(C)ONCON
- C=N[NH+](C)O[N-]CON: energy change 51.2 ± 0.6 kcal/mol

* * *

Reactions of OC1=CN=CCCO1
- OC1C=NC=CCO1: energy change 6.4 ± 0.6 kcal/mol
- O=C(O)/C=N\C1CC1: energy change -5.7 ± 0.6 kcal/mol
- O=C=C/N=C\CCO: energy change 12.9 ± 0.6 kcal/mol
- OC12CN1C=CCO2: energy change 15.9 ± 0.6 kcal/mol

* * *

Reactions of CC(=O)C(O)P.N=C=C(N)O
- C[C@@](O)(C(=N)C(N)=O)[C@@H](O)P: energy change -58.3 ± 0.8 kcal/mol
- C[C@@]1(O)P[C@@H]1O.N=CC(N)=O: energy change -29.9 ± 0.8 kcal/mol
- C[C@@](O)(C(=N)C(=N)O)[C@@H](O)P: energy change -39.5 ± 0.8 kcal/mol

* * *

Reactions of C=C1NCCCC1(O)O
- C=C1NCCCC1=O.O: energy change 7.9 ± 0.6 kcal/mol
- C=NC(=C)C(O)(O)CC: energy change 17.6 ± 0.6 kcal/mol

* * *

Reactions of C[C@@H]1C2=C(C#N)[C@@H]21
- N#CC1=C[C@@H]2C[C@H]12: energy change -32.7 ± 0.5 kcal/mol
- C/C=C1C=C\1C#N: energy change -18.9 ± 0.5 kcal/mol

* * *

Reactions of C[C@@H](N)C(=S)SC(=O)[C@@H]1NO1
- C[C@H]1N[C@](O)([C@@H]2NO2)SC1=S: energy change -13.8 ± 0.8 kcal/mol
- CC(N)C(=S)SC(=O)NC=O: energy change -71.9 ± 0.8 kcal/mol
- CC(N)C(=S)S.O=C=C1NO1: energy change 54.3 ± 0.8 kcal/mol

* * *

Reactions of BrSC1CN1.N=CCOCS
- N=CCOCSCC(N)SBr: energy change -33.1 ± 0.8 kcal/mol